Lowest calculated barriers found (gas phase, no zero-point energy; reactants and products apart; from a machine-learned potential, ±2 kJ/mol)

Reactions of F.N#CCC(F)(F)F

| product | reaction energy (kJ/mol) | barrier (kJ/mol) | kind |
|---|---|---|---|
| N=C(F)CC(F)(F)F | -21 | 203 | addition |
| F/N=C/CC(F)(F)F | +173 | 381 | addition |


Reactions of FCC1(S)C=CNN1

| product | reaction energy (kJ/mol) | barrier (kJ/mol) | kind |
|---|---|---|---|
| FCc1cc[nH]n1.S | -78 | 100 | loss of hydrogen sulfide |
| FCC1([S-])C=CN[NH2+]1 | +74 | 133 | [1,3] hydrogen shift |
| FCC1([S-])CC=[NH+]N1 | +73 | 171 | [1,3] hydrogen shift |
| FCC1(S)CC=[NH+][N-]1 | +37 | 231 | hydrogen shift |